Ring opening: 6 computed examples (electronic energies, gas phase; closed-shell steps only; machine-learned potential)

(reaction energy, barrier; kcal/mol)
C[C@@H]1N2CCC[C@]1(N)S2 | CC1C(=[NH2+])CCCN1[S-] | 12.3 ± 0.6 | 27.5 ± 0.7
N#CC1=C2CC(C=C1Br)N2 | C=C1NC=CC(Br)=C1C#N | -78.9 ± 0.7 | 3.9 ± 0.7
CC1SSC(N)=C1Cl | C/C=C(/Cl)C(N)=S=S | 10.0 ± 0.6 | 31.7 ± 0.6
C=NOC1(C)C=CN1C | C=NO/C(C)=C/C=N/C | -20.8 ± 0.6 | 20.0 ± 0.6
CCC1=C(F)N2CN12 | CCC1=NCN=C1F | -81.9 ± 0.6 | 18.2 ± 2.1
O=C=C1CCC2NN12 | O=C=C1CCC=[NH+][N-]1 | 0.2 ± 0.6 | 41.6 ± 2.2